Lowest calculated barriers found (gas phase, no zero-point energy; relative to separate molecules; products apart, ions in contact; closed-shell steps only)

reaction, barrier, reaction energy (kcal/mol)
C=NB(C)CC.C=NC(=O)Cl >> CCB(C)/N=C/C/N=C(\O)Cl  38.1 ± 0.8  -16.9 ± 0.8
C=NB(C)CC.C=NC(=O)Cl >> C=NB(C)CCC/N=C(\O)Cl  46.8 ± 0.8  -11.8 ± 0.8
C=NB(C)CC.C=NC(=O)Cl >> C=NB(C)CCCNC(=O)Cl  61.0 ± 0.8  -37.1 ± 0.8
OC=C1CCC1.PC12NP1(S)=C2Cl >> O=CC1CCC1.PC1=C(Cl)P(S)N1  62.0 ± 0.9  -9.8 ± 0.9
C=C(C)C(N)F.FOC1CNO1 >> C=C(C)C(N)F.F.O=C1CNO1  22.1 ± 0.8  -92.6 ± 0.8
CCC(=O)C(=C=O)C(=O)Cl >> CC1O/C1=C(/C=O)C(=O)Cl  61.0 ± 0.7  33.9 ± 0.7
CCC(=O)C(=C=O)C(=O)Cl >> O=C(Cl)C1C(=O)CCC1=O  73.6 ± 0.7  -6.5 ± 0.7
CCC(=O)C(=C=O)C(=O)Cl >> CC=C=O.O=C(Cl)C#CO  74.5 ± 0.7  71.8 ± 0.7
CCC(=O)C(=C=O)C(=O)Cl >> C/C=C(\O)C(=C=O)C(=O)Cl  76.3 ± 0.7  13.1 ± 0.7
CCC(=O)C(=C=O)C(=O)Cl >> O=C1CCC(=O)C1=C(O)Cl  88.0 ± 0.8  -10.4 ± 0.7
C[C@@H](N)C1=C[C@H](O)[C@]1(C)S >> C/C(S)=C(/C=C/O)C(C)N  30.0 ± 0.7  -5.8 ± 0.7
C[C@@H](N)C1=C[C@H](O)[C@]1(C)S >> C[C@@H](N)/C(=C/C=O)[C@@H](C)S  75.1 ± 0.7  -12.2 ± 0.7
C[C@@H](N)C1=C[C@H](O)[C@]1(C)S >> C=C([C@@H](C)N)[C@@](C)(S)C=O  76.7 ± 2.1  -10.0 ± 0.7
CN1CC12CC(=C=O)NN2 >> CN1CC(=N)CC(=N)C1=O  40.2 ± 0.7  -68.2 ± 0.7
CN1CC12CC(=C=O)NN2 >> CNCC1=CC(=C=O)NN1  64.9 ± 0.7  -12.1 ± 0.7
CN1CC12CC(=C=O)NN2 >> CN(C)C1=NNC(=C=O)C1  86.5 ± 0.7  -22.1 ± 0.7
C#C[C@@]1(CC)S[C@@]1(C)F >> C#C[C-](CC)/[S+]=C(\C)F  46.6 ± 0.7  39.2 ± 0.6
C#C[C@@]1(CC)S[C@@]1(C)F >> CCC1=C=CSC1(C)F  52.6 ± 0.6  22.9 ± 2.1
C#C[C@@]1(CC)S[C@@]1(C)F >> C#C/C(=C\C)C(C)(F)S  54.5 ± 2.1  -1.0 ± 0.6
C#C[C@@]1(CC)S[C@@]1(C)F >> C#CC(S)(CC)C(=C)F  60.2 ± 0.6  6.9 ± 0.6
C#C[C@@]1(CC)S[C@@]1(C)F >> C=C.C=C=C1SC1(C)F  64.3 ± 0.7  33.6 ± 0.7
C#C[C@@]1(CC)S[C@@]1(C)F >> C#CC1(CC)SC1=C.F  66.9 ± 0.6  20.6 ± 0.6
C#C[C@@]1(CC)S[C@@]1(C)F >> CCC(=C=CF)C(C)=S  69.9 ± 0.7  -1.3 ± 0.6
CC(=C=S)C(Cl)CN >> C/C(C=S)=C/C=N.Cl  31.7 ± 0.6  6.6 ± 0.6
CC(=C=S)C(Cl)CN >> C/C(=C/CN)C(=S)Cl  37.1 ± 0.6  -1.7 ± 0.6
CC(=C=S)C(Cl)CN >> CC(=C=S)CC=N.Cl  52.3 ± 0.6  13.8 ± 0.6
CC(=C=S)C(Cl)CN >> C/C(=C\Cl)C(=S)CN  73.5 ± 0.6  -3.8 ± 0.6
C=C(C)/N=C/Br.OC1=C(S)CN1 >> C[C@@H](C[C@@]1(O)NCC1=S)/N=C/Br  27.8 ± 0.8  -25.1 ± 0.8
CC(C)SC(C)(N)Br >> CC(=[NH2+])SC(C)C.[Br-]  13.9 ± 0.6  2.2 ± 0.6
CC(C)SC(C)(N)Br >> CC(C)Br.CC(N)=S  52.6 ± 0.6  3.5 ± 0.6
CSC(O)(CS)ON >> CS.NOC(=O)CS  42.6 ± 0.6  1.9 ± 0.6
CSC(O)(CS)ON >> CSC(=O)CS.NO  44.3 ± 0.6  4.5 ± 0.6
CSC(O)(CS)ON >> C/[S+]=C(/O)CS.[NH-]O  110.7 ± 0.6  67.0 ± 2.1
FC1=CBNO1.F[C@@H]1C[C@@H]1P >> F[C@@H]1C[C@@H]1P[C@@]1(F)CBNO1  50.5 ± 0.8  -18.9 ± 0.8
FC1=CBNO1.F[C@@H]1C[C@@H]1P >> F[C@H]1[C@@H](P)[C@H]1[C@@]1(F)CBNO1  86.3 ± 0.8  -16.5 ± 0.8